Loss of hydrogen fluoride: 16 computed examples (electronic energies, gas phase; products apart; closed-shell steps only; machine-learned potential)

(barrier, reaction energy; kcal/mol)
CNC(=S)CC(C)F | C/C=C\C(=S)NC.F | 62.7 ± 0.6 | +17.0 ± 0.6
CC[SiH2]NC(O)(F)CC | CC[SiH2]/N=C(\O)CC.F | 38.8 ± 0.7 | +11.9 ± 0.6
NC#CC1(F)COCC1=O | F.N=C=C=C1COCC1=O | 55.7 ± 0.7 | +9.4 ± 0.8
C/C=C(/N)C(C)F | C=C/C(N)=C\C.F | 57.0 ± 0.5 | +13.4 ± 0.5
NC#CC1(F)COCC1=O | F.NC#CC1=COCC1=O | 54.5 ± 0.7 | -5.9 ± 0.7
CCC(Br)(CO)C(=N)F | CCC1(Br)COC1=N.F | 51.8 ± 0.6 | +16.1 ± 0.6
C/C=C(/F)C(F)COC | C=C/C(F)=C/COC.F | 62.7 ± 0.7 | +8.9 ± 0.6
CN1OC[C@]2(F)C[C@H]12 | CN1OCC2=C1C2.F | 94.1 ± 0.6 | +56.4 ± 0.6
CC[Si@]1(ON)C[C@@](O)(F)[C@H]1S | CC[Si@]1(ON)CC(=O)[C@H]1S.F | 39.2 ± 0.8 | +7.6 ± 0.8
C/C(F)=C\C(N)Br | C=C=CC(N)Br.F | 75.5 ± 0.5 | +27.1 ± 0.5
OCCC(F)S | F.OCCC=S | 46.0 ± 0.4 | +11.4 ± 0.4
FC1=NCCC1S | F.SC1=C=NCC1 | 104.8 ± 0.5 | +78.4 ± 2.1
C/C=C(/C(Cl)=C\O)C(C)(F)F | C=C(F)C(=C\C)/C(Cl)=C\O.F | 68.3 ± 0.8 | +22.7 ± 0.8
C[C@H]1N=CC[C@@H]1F | CC1C=CC=N1.F | 57.9 ± 0.5 | +9.8 ± 0.5
CN1OC[C@]2(F)C[C@H]12 | CN1OCC2=CC21.F | 88.0 ± 0.6 | +52.1 ± 0.6
COC[Si](C)(F)F | C[Si]1(F)COC1.F | 88.1 ± 0.5 | +64.1 ± 0.5